Loss of formaldehyde: 15 computed examples (gas phase, electronic energies; products apart, ions in contact; closed-shell steps only; from a machine-learned potential)

(reaction energy, barrier; kcal/mol)
C#C/C(=C/C)NOC>>C#CC(=N)CC.C=O  -27.4 ± 0.6  31.7 ± 0.6
CC/C(C)=C(/C)N(C)OC>>C=O.CCC(C)/C(C)=N\C  -23.2 ± 0.7  37.2 ± 0.8
C=C=C=C(OC)[SiH2]C>>C=CC#C[SiH2]C.C=O  -2.3 ± 0.6  47.0 ± 0.6
COC/C=C\C(C)C>>C=CCC(C)C.C=O  8.3 ± 0.3  48.4 ± 0.4
OCC#COCO>>C=O.OC#CCO  16.7 ± 0.3  50.0 ± 0.3
COCOC(=O)NOC>>C=O.COCOC(=N)O  -10.3 ± 0.6  53.3 ± 0.6
CCC(O)=C=C(O)OC>>C=O.CCC(O)C#CO  31.1 ± 0.4  56.1 ± 0.4
CN[C@@H](C=O)[C@@H](C)[C@@H](C)O>>C=O.CN/C=C(\C)C(C)O  27.8 ± 0.7  68.1 ± 0.7
COCO/C(=C\C=[SH+])OC>>C=O.C[O+](C)C(=O)/C=C\S  23.5 ± 0.7  72.5 ± 0.7
CCC#CC(C)(C)C=O>>C=C(C)C#CCC.C=O  28.8 ± 0.4  77.5 ± 0.5
COC(=O)/C(Cl)=C(\C)O>>C=O.CC(O)C(Cl)=C=O  48.7 ± 0.6  77.5 ± 0.6
COC#C/C(CO)=C(\N)OC>>C=O.COC#C/C=C(\N)OC  16.8 ± 0.8  94.4 ± 0.8
COC1(CO)COCS1>>C=O.COC1COCS1  21.5 ± 0.6  95.3 ± 0.7
OCC1C=NCO1>>C1=NCOC1.C=O  22.9 ± 0.5  95.5 ± 0.5
C[C@@H](CN)[C@@H](N)CCO>>C=O.C[C@H](N)[C@@H](C)CN  20.2 ± 0.6  97.6 ± 0.6